Lowest calculated barriers found (gas phase, electronic energies; products apart; closed-shell steps only; from a machine-learned potential)

C=CS(=O)(=O)CCCN
→ O=S1(=O)CCCNCC1: barrier 42.0 ± 0.6 kcal/mol; ΔE -14.6 ± 0.6 kcal/mol
→ C=CS1(=O)(O)CCCN1: barrier 53.8 ± 0.7 kcal/mol; ΔE 45.3 ± 0.6 kcal/mol
→ C=CCS(=O)(=O)C=C.N: barrier 66.2 ± 0.6 kcal/mol; ΔE 16.5 ± 0.6 kcal/mol
→ C=C=S(=O)(O)CCCN: barrier 66.5 ± 0.6 kcal/mol; ΔE 57.6 ± 0.6 kcal/mol
→ NC1CC=S(=O)(O)CC1: barrier 88.5 ± 0.6 kcal/mol; ΔE 22.3 ± 0.6 kcal/mol
C=CS(=O)(=O)CCc1ccc(C#N)cc1
→ N#CC1=CC2CC=S3(=O)CCC2(C=C1)O3: barrier 70.8 ± 1.1 kcal/mol; ΔE 55.1 ± 1.1 kcal/mol
C=CS(=O)(=O)CCC=O
→ O=S1(=O)CC=COCC1: barrier 47.8 ± 0.7 kcal/mol; ΔE -1.6 ± 0.6 kcal/mol
→ O=S12=CCOC(CC1)O2: barrier 51.4 ± 0.7 kcal/mol; ΔE 39.6 ± 0.7 kcal/mol
→ C=CC=O.C=CS(=O)O: barrier 52.8 ± 0.7 kcal/mol; ΔE 27.4 ± 0.6 kcal/mol
→ C=C=S1(=O)CCC(O)O1: barrier 53.0 ± 0.6 kcal/mol; ΔE 48.9 ± 0.6 kcal/mol
→ C=CS1(=O)=CCC(O)O1: barrier 56.8 ± 0.6 kcal/mol; ΔE 43.0 ± 0.6 kcal/mol
→ C[C@H]1[C@@H](C=O)CS1(=O)=O: barrier 61.4 ± 2.1 kcal/mol; ΔE -5.7 ± 0.6 kcal/mol
→ C=CS(=O)(O)=CCC=O: barrier 65.2 ± 0.6 kcal/mol; ΔE 44.2 ± 0.6 kcal/mol
→ C=C=S(=O)(O)CCC=O: barrier 66.4 ± 0.6 kcal/mol; ΔE 55.5 ± 0.6 kcal/mol
→ C=CS(=O)(=O)C/C=C\O: barrier 70.5 ± 0.6 kcal/mol; ΔE 3.8 ± 0.6 kcal/mol
→ O=C1CC=S(=O)(O)CC1: barrier 77.4 ± 0.6 kcal/mol; ΔE 21.6 ± 0.7 kcal/mol